Calculated start, saddle point and product (electronic energies, gas phase; machine-learned potential, ±0.6 kcal/mol)

CCNC(O)(F)S → CCNC(=O)S.F (loss of hydrogen fluoride)

Reactant (Å):
C 0.714 -1.856 1.268
C 0.047 -1.090 0.144
N 0.387 0.325 0.245
C -0.242 1.199 -0.652
O 0.491 2.357 -0.663
F -0.276 0.698 -1.960
S -1.990 1.451 -0.166
H 1.799 -1.763 1.211
H 0.391 -1.478 2.235
H 0.468 -2.914 1.203
H 0.334 -1.504 -0.825
H -1.037 -1.170 0.222
H 1.385 0.488 0.211
H -0.052 3.056 -1.034
H -2.463 1.456 -1.416

Transition state (Å), 21.1 kcal/mol above it:
C 0.843 -1.858 1.164
C -0.218 -1.039 0.461
N 0.241 0.338 0.315
C -0.385 1.247 -0.398
O 0.192 2.426 -0.556
F 0.179 0.993 -2.295
S -2.118 1.047 -0.586
H 1.766 -1.869 0.587
H 1.052 -1.458 2.155
H 0.505 -2.886 1.275
H -0.428 -1.436 -0.534
H -1.144 -1.041 1.034
H 1.226 0.527 0.433
H 0.436 2.242 -1.536
H -2.189 2.022 -1.495

Product (Å), at -21.9 kcal/mol:
C 0.825 -1.707 1.173
C -0.361 -1.093 0.454
N 0.052 0.134 -0.206
C -0.757 1.108 -0.643
O -0.366 2.112 -1.234
F 2.137 1.738 -1.417
S -2.488 0.863 -0.306
H 1.629 -1.931 0.473
H 1.206 -1.027 1.933
H 0.528 -2.635 1.654
H -0.768 -1.795 -0.276
H -1.149 -0.859 1.169
H 1.028 0.262 -0.441
H 1.239 2.047 -1.436
H -2.796 2.035 -0.871

Bond lengths, start to saddle to product (Å; atoms in order): C4–F6 1.40, 2.00, 3.06; O5–H14 0.96, 1.03, 1.62; F6–H14 2.54, 1.48, 0.95


C[C@H](ON)[C@@]1(O)CO1 → CC(ON)C(=O)CO

Reactant (Å):
C 1.777 0.290 -0.633
C 0.384 -0.301 -0.622
O -0.461 0.585 -1.324
N -1.598 -0.151 -1.818
C -0.109 -0.474 0.801
O 0.586 -1.492 1.418
C -0.689 0.636 1.549
O -1.503 -0.449 1.018
H 2.450 -0.326 -0.042
H 2.147 0.349 -1.654
H 1.759 1.295 -0.210
H 0.361 -1.278 -1.109
H -2.302 -0.047 -1.091
H -1.895 0.422 -2.599
H 0.173 -1.666 2.268
H -0.848 1.591 1.067
H -0.608 0.640 2.629

Transition state (Å), 37.5 kcal/mol above it:
C 1.864 0.632 -0.558
C 0.648 -0.264 -0.668
O -0.335 0.436 -1.396
N -1.449 -0.470 -1.609
C 0.053 -0.523 0.687
O 0.026 -1.723 1.133
C -0.740 0.460 1.470
O -1.888 -0.324 1.443
H 2.653 0.137 0.004
H 2.228 0.854 -1.558
H 1.605 1.566 -0.064
H 0.870 -1.217 -1.150
H -2.055 -0.321 -0.798
H -1.906 -0.048 -2.410
H -0.825 -1.613 1.712
H -0.812 1.414 0.940
H -0.313 0.633 2.471

Product (Å), at -19.1 kcal/mol:
C 1.962 0.381 -0.125
C 0.662 -0.230 -0.612
O -0.041 0.798 -1.285
N -1.192 0.209 -1.917
C -0.114 -0.783 0.568
O 0.135 -1.882 1.013
C -1.147 0.089 1.243
O -1.645 -0.533 2.393
H 2.546 -0.367 0.404
H 2.533 0.747 -0.975
H 1.763 1.216 0.545
H 0.859 -1.062 -1.291
H -1.891 0.939 -1.841
H -0.944 0.172 -2.903
H -1.227 -1.405 2.417
H -1.948 0.288 0.527
H -0.684 1.050 1.489

Changing bonds at start, saddle and product (Å; atoms numbered as listed): C5–O8 1.41, 2.09, 2.40; O6–H15 0.96, 1.04, 2.01; O8–H15 2.42, 1.69, 0.97


CCC(Cl)NCCCN → CC/C=[NH+]/CCCN.[Cl-] (dissociation)

Reactant (Å):
C -1.499 -0.249 -3.807
C -0.329 -0.256 -2.839
C -0.699 0.097 -1.413
Cl -1.392 1.837 -1.416
N 0.384 -0.048 -0.533
C 0.124 0.216 0.873
C 1.360 -0.077 1.703
C 1.170 0.264 3.172
N 0.124 -0.568 3.768
H -1.923 0.748 -3.906
H -1.176 -0.584 -4.790
H -2.288 -0.920 -3.467
H 0.117 -1.252 -2.798
H 0.448 0.434 -3.173
H -1.546 -0.485 -1.056
H 1.190 0.470 -0.861
H -0.696 -0.438 1.177
H -0.201 1.252 1.034
H 1.622 -1.130 1.604
H 2.195 0.513 1.314
H 0.975 1.339 3.269
H 2.097 0.057 3.704
H -0.789 -0.273 3.448
H 0.119 -0.454 4.772

Transition state (Å), 19.9 kcal/mol above it:
C -1.489 -0.367 -3.649
C -0.215 -0.614 -2.847
C -0.456 -0.523 -1.391
Cl -0.799 2.367 -1.647
N 0.377 -0.018 -0.563
C 0.080 0.248 0.840
C 1.313 0.088 1.707
C 1.020 0.469 3.150
N -0.038 -0.378 3.704
H -1.824 0.653 -3.475
H -1.288 -0.510 -4.708
H -2.276 -1.063 -3.358
H 0.153 -1.630 -3.035
H 0.562 0.095 -3.122
H -1.351 -0.966 -0.966
H 1.097 0.570 -0.973
H -0.705 -0.442 1.143
H -0.307 1.271 0.853
H 1.658 -0.946 1.671
H 2.110 0.730 1.324
H 0.785 1.538 3.200
H 1.922 0.312 3.739
H -0.950 -0.008 3.474
H 0.013 -0.384 4.713

Product (Å), at 6.2 kcal/mol:
C -1.392 -0.511 -3.599
C -0.134 -0.769 -2.767
C -0.447 -0.688 -1.316
Cl 1.631 2.272 -1.703
N -0.001 0.247 -0.582
C -0.263 0.374 0.841
C 1.044 0.241 1.611
C 0.856 0.543 3.087
N -0.113 -0.376 3.691
H -1.751 0.503 -3.438
H -1.165 -0.625 -4.656
H -2.190 -1.209 -3.347
H 0.247 -1.771 -2.971
H 0.642 -0.042 -3.001
H -1.097 -1.436 -0.863
H 0.668 1.057 -1.043
H -0.985 -0.384 1.146
H -0.689 1.367 0.997
H 1.420 -0.777 1.494
H 1.773 0.929 1.177
H 0.582 1.597 3.209
H 1.810 0.402 3.593
H -1.059 -0.059 3.524
H -0.001 -0.391 4.696

Changing bonds at start, saddle and product (Å; atoms numbered as listed): C3–Cl4 1.87, 2.92, 3.64